Computed reactant, transition state and product (electronic energies, gas phase; machine-learned potential, ±0.7 kcal/mol)

CSCS/C(C)=C/CS → C=CC(=C)SCSC.S (loss of hydrogen sulfide)

Start (Å)
C -0.854 2.063 1.915
S 0.051 0.617 2.483
C -1.151 -0.672 2.129
S -1.725 -0.793 0.415
C -0.206 -0.877 -0.485
C 0.804 -1.883 -0.031
C -0.112 -0.087 -1.564
C 0.995 -0.071 -2.563
S 2.029 1.429 -2.436
H -0.192 2.914 2.048
H -1.759 2.212 2.501
H -1.105 1.957 0.862
H -2.061 -0.525 2.710
H -0.693 -1.606 2.450
H 0.351 -2.872 0.033
H 1.658 -1.932 -0.703
H 1.181 -1.618 0.956
H -0.915 0.620 -1.742
H 1.692 -0.893 -2.425
H 0.604 -0.133 -3.576
H 1.046 2.306 -2.670

Saddle point (Å), 49.8 kcal/mol above the start
C -0.481 2.179 2.351
S 0.299 0.582 2.620
C -1.054 -0.510 2.150
S -1.721 -0.292 0.488
C -0.507 -0.891 -0.579
C 0.807 -1.311 -0.192
C -0.763 -0.632 -1.949
C 0.198 -0.796 -2.897
S 2.527 0.759 -1.727
H 0.268 2.928 2.597
H -1.346 2.308 2.999
H -0.766 2.291 1.309
H -1.916 -0.355 2.800
H -0.704 -1.532 2.282
H 1.178 -2.150 -0.778
H 1.482 -0.418 -0.611
H 0.997 -1.439 0.864
H -1.698 -0.152 -2.213
H 1.120 -1.323 -2.714
H 0.028 -0.452 -3.907
H 1.696 1.361 -2.588

Product (Å), 16.0 kcal/mol from the start
C 0.034 2.181 2.284
S 0.514 0.454 2.440
C -1.040 -0.318 1.944
S -1.571 -0.058 0.244
C -0.508 -1.114 -0.679
C 0.483 -1.865 -0.183
C -0.837 -1.070 -2.115
C 0.083 -1.046 -3.082
S 1.998 1.763 -1.027
H 0.916 2.772 2.515
H -0.760 2.425 2.985
H -0.274 2.393 1.263
H -1.850 0.074 2.559
H -0.951 -1.386 2.136
H 1.035 -2.513 -0.849
H 1.718 0.935 -0.008
H 0.766 -1.857 0.857
H -1.890 -1.032 -2.372
H 1.139 -1.029 -2.851
H -0.208 -1.032 -4.122
H 0.841 1.476 -1.634

Bond lengths, start to saddle to product (Å; atoms in order): C6-H16 1.09, 1.19, 3.07; C8-S9 1.83, 3.03, 3.97; S9-H16 3.80, 1.93, 1.34


C#C/C(O)=C/C(C)ON → C#CC(O)/C=C/C.N=O

Start (Å)
C -3.097 -2.241 0.181
C -2.019 -1.697 0.179
C -0.711 -1.120 0.211
O 0.256 -1.866 0.833
C -0.423 0.070 -0.328
C 0.934 0.700 -0.313
C 1.324 1.224 -1.679
O 0.952 1.840 0.554
N 0.765 1.489 1.917
H -4.054 -2.700 0.172
H -0.136 -2.696 1.114
H -1.231 0.622 -0.788
H 1.672 -0.023 0.044
H 2.289 1.725 -1.625
H 0.581 1.939 -2.031
H 1.386 0.404 -2.392
H -0.114 0.977 1.961
H 1.492 0.810 2.135

Saddle point (Å), 50.8 kcal/mol above the start
C -3.093 -1.641 0.894
C -1.964 -1.284 0.660
C -0.598 -0.860 0.468
O 0.364 -1.825 0.790
C -0.276 -0.042 -0.664
C 1.006 0.291 -0.944
C 1.393 1.302 -1.967
O 0.939 1.586 0.983
N 0.374 0.948 1.920
H -4.091 -1.953 1.078
H -0.007 -2.399 1.464
H -1.095 0.507 -1.111
H 1.800 -0.272 -0.472
H 2.032 2.058 -1.511
H 0.518 1.794 -2.387
H 1.957 0.838 -2.777
H -0.459 0.121 1.391
H 1.062 0.286 2.328

Product (Å), 28.4 kcal/mol from the start
C -2.876 -2.269 0.333
C -1.970 -1.512 0.572
C -0.871 -0.585 0.876
O 0.272 -1.276 1.365
C -0.486 0.206 -0.342
C 0.706 0.151 -0.929
C 1.084 0.967 -2.122
O 2.219 2.360 1.510
N 1.341 1.638 1.928
H -3.670 -2.936 0.106
H -0.029 -1.920 2.011
H -1.264 0.855 -0.728
H 1.456 -0.515 -0.523
H 1.922 1.624 -1.886
H 0.252 1.581 -2.463
H 1.401 0.326 -2.945
H -1.225 0.117 1.641
H 1.602 0.642 1.741

Bond lengths, start to saddle to product (Å; atoms in order): C6-O8 1.43, 2.32, 3.62; N9-H17 1.02, 1.29, 3.00; C3-H17 2.80, 1.35, 1.10